Calculated reactions (gas phase, electronic energies; reactants and products apart; closed-shell steps only)

C(C=[CH2:4])=[CH2:3].O=C(Cc1ccco1)[CH:2]=[CH2:1]>>O=C(Cc1ccco1)[CH:2]1[CH2:1][CH2:4]C=C[CH2:3]1
formed C1–C4, C2–C3
barrier 0.77 ± 0.02 eV, reaction energy -1.88 ± 0.02 eV

CC(/C=[CH:1]/S)=[O:2].[SiH4:3]>>C/C(=C/[CH2:1]S)[O:2][SiH3:3]
broken Si3–H4; formed C1–H4, O2–Si3
barrier 1.17 ± 0.02 eV, reaction energy -1.63 ± 0.02 eV

CC(/C=[CH:1]/S)=[O:2].[SiH4:3]>>C/C(=C/[CH:1](S)[SiH3:3])[OH:2]
broken Si3–H4; formed C1–Si3, O2–H4
barrier 1.57 ± 0.02 eV, reaction energy -0.73 ± 0.02 eV

C[C:1](/C=C/S)=[O:2].[SiH4:3]>>C[CH:1](/C=C/S)[O:2][SiH3:3]
broken Si3–H4; formed C1–H4, O2–Si3
barrier 1.67 ± 0.02 eV, reaction energy -1.49 ± 0.02 eV

CC(=O)/[CH:2]=[CH:1]/S.[SiH4:3]>>CC(=O)[CH:2]([CH2:1]S)[SiH3:3]
broken Si3–H4; formed C1–H4, C2–Si3
barrier 2.10 ± 0.02 eV, reaction energy -1.15 ± 0.02 eV

O=C1C=CCN([NH:3][S:2][NH2:1])C1>>O=C1C=CCN([N:3]=[S:2])C1.[NH3:1]
broken N1–S2, N3–H4; formed N1–H4
barrier 2.15 ± 0.03 eV, reaction energy +0.23 ± 0.03 eV

NS[NH:1]N1CC(=O)C=C[CH2:2]1>>NS[NH2+:1]N1CC([O-])=CC=[CH:2]1
broken C2–H3; formed N1–H3
barrier 2.46 ± 0.03 eV, reaction energy +1.74 ± 0.03 eV

NS[NH:1][N:2]1CC=CC(=O)[CH2:3]1>>NS[NH2:1].O=C1C=CC[N:2]=[CH:3]1
broken N1–N2, C3–H4; formed N1–H4
barrier 2.76 ± 0.03 eV, reaction energy -0.36 ± 0.03 eV

O=C1CN(NS[NH2:1])C[CH:2]=[CH:3]1>>O=C1CN2C[CH2:2][CH:3]1[NH:1]SN2
broken N1–H4; formed N1–C3, C2–H4
barrier 3.02 ± 0.09 eV, reaction energy -0.09 ± 0.03 eV

NSNN1CC(=[O:2])C=C[CH2:1]1>>NSNN1CC([OH:2])=CC=[CH:1]1
broken C1–H3; formed O2–H3
barrier 4.17 ± 0.09 eV, reaction energy +0.31 ± 0.03 eV

C=C1N[C:2](=[C:3]=O)S1.ClC1CC[CH2:1]N1>>C=C1N[C@@:2]([C@@H:1]2CC[C@@H](Cl)N2)([CH:3]=O)S1
broken C1–H4; formed C1–C2, H4–C3
barrier 1.29 ± 0.04 eV, reaction energy -1.88 ± 0.04 eV

CC(=O)/[CH:2]=[CH:1]/C1CO1.CC(C=[CH2:4])=[CH2:3]>>CC(=O)[C@H:2]1[C@H:1]([C@@H]2CO2)[CH2:4]C=C(C)[CH2:3]1
formed C1–C4, C2–C3
barrier 0.75 ± 0.02 eV, reaction energy -1.82 ± 0.02 eV

CC(=O)/[CH:1]=C/[CH:2]1CO1.CC(C=[CH2:4])=[CH2:3]>>CC(=O)[CH:1](/C=[C:2]1/CO1)[CH2:4]C=C(C)[CH3:3]
broken C2–H5; formed C1–C4, H5–C3
barrier 2.18 ± 0.09 eV, reaction energy -0.57 ± 0.02 eV

C=C[C:4](C)=[CH2:3].CC(/[CH:1]=C/C1CO1)=[O:2]>>C=C[C:4](C)([O:2]C(C)=[C:1]=CC1CO1)[CH3:3]
broken C1–H5; formed O2–C4, H5–C3
barrier 2.37 ± 0.02 eV, reaction energy +0.74 ± 0.02 eV

CC[C:1](CNC)([OH:2])[OH:3]>>CC[C:1](CNC)=[O:3].[OH2:2]
broken C1–O2, O3–H4; formed O2–H4
barrier 1.88 ± 0.02 eV, reaction energy +0.49 ± 0.02 eV

CC[C:1](O)([OH:2])[CH2:3]NC>>CC/[C:1](O)=[CH:3]/NC.[OH2:2]
broken C1–O2, C3–H4; formed O2–H4
barrier 2.80 ± 0.02 eV, reaction energy +0.76 ± 0.02 eV

CC[C:1](O)([OH:2])[CH2:3]NC>>CC[C:1](O)=[O:2].CN[CH3:3]
broken C1–C3, O2–H4; formed C3–H4
barrier 3.71 ± 0.03 eV, reaction energy +0.14 ± 0.02 eV

CNC[C:2](O)([CH2:1]C)[OH:3]>>CNC[C:2](O)=[O:3].C[CH3:1]
broken C1–C2, O3–H4; formed C1–H4
barrier 3.87 ± 0.03 eV, reaction energy +0.11 ± 0.02 eV

CC[C:1](O)([OH:2])[CH2:3][NH:4]C>>CC[C:1]O.C[N:4]=[CH2:3].[OH2:2]
broken C1–O2, C1–C3, N4–H5; formed O2–H5
barrier 4.17 ± 0.02 eV, reaction energy +3.81 ± 0.02 eV

CC/[CH:1]=C/C(C)=[O:2]>>CC[CH:1]1C=C(C)[O:2]1
formed C1–O2
barrier 2.19 ± 0.01 eV, reaction energy +1.08 ± 0.01 eV

CC(/C=[CH:1]/C[CH3:3])=[O:2]>>C/C(=C/[CH:1]1C[CH2:3]1)[OH:2]
broken C3–H4; formed C1–C3, O2–H4
barrier 2.55 ± 0.01 eV, reaction energy +0.77 ± 0.01 eV

CC(/C=C/[CH2:1]C)=[O:2]>>C/C(=C/C=[CH:1]/C)[OH:2]
broken C1–H3; formed O2–H3
barrier 2.85 ± 0.01 eV, reaction energy +0.32 ± 0.01 eV

CC/C=C/C(=[O:1])[CH3:2]>>CC/C=C/C([OH:1])=[CH2:2]
broken C2–H3; formed O1–H3
barrier 2.91 ± 0.01 eV, reaction energy +0.46 ± 0.01 eV

CC/C=[CH:1]/C(C)=[O:2]>>CCC=[C:1]=C(C)[OH:2]
broken C1–H3; formed O2–H3
barrier 3.06 ± 0.01 eV, reaction energy +1.16 ± 0.01 eV

CC(=O)/[CH:1]=[CH:2]/C[CH3:3]>>CC(=O)[CH2:1][CH:2]1C[CH2:3]1
broken C3–H4; formed C1–H4, C2–C3
barrier 3.75 ± 0.09 eV, reaction energy +0.43 ± 0.01 eV

CC(CC[C:2](Cl)=[O:3])[NH2:1]>>C[C@@H]1CC[C@@:2](Cl)([OH:3])[NH:1]1
broken N1–H4; formed N1–C2, O3–H4
barrier 1.49 ± 0.02 eV, reaction energy +0.04 ± 0.02 eV

CC(N)C[CH2:1][C:2](=O)[Cl:3]>>CC(N)C[CH:1]=[C:2]=O.[ClH:3]
broken C1–H4, C2–Cl3; formed Cl3–H4
barrier 2.04 ± 0.02 eV, reaction energy +1.27 ± 0.02 eV

C[CH:1]([NH2:2])[CH2:3]CC(=O)Cl>>C/[CH:1]=[CH:3]/CC(=O)Cl.[NH3:2]
broken C1–N2, C3–H4; formed N2–H4
barrier 3.18 ± 0.02 eV, reaction energy +0.72 ± 0.02 eV

O=C(Cl)CC[CH:2]([CH3:1])[NH2:3]>>O=C(Cl)CC[CH:2]=[NH:3].[CH4:1]
broken C1–C2, N3–H4; formed C1–H4
barrier 3.78 ± 0.09 eV, reaction energy +0.70 ± 0.02 eV

C[CH:1]([NH2:2])[CH2:3]CC(=O)Cl>>C[CH:1]=[NH:2].O=C(Cl)C[CH3:3]
broken C1–C3, N2–H4; formed C3–H4
barrier 4.62 ± 0.02 eV, reaction energy +0.81 ± 0.02 eV